Calculated reactions, lowest barriers found (gas phase, no zero-point energy; products apart; machine-learned potential, ±0.7 kcal/mol)

product, reaction energy, barrier (kcal/mol)

From C[C@H]1CC(=O)[C@](N)(F)C1
CC1CC(=N)C(=O)C1.F	14.4	44.8

From NC(Br)C(=O)CO
Br.N=CC(=O)CO	20.4	28.5
NC(CO)C(=O)Br	-2.5	44.7
N[C@H](Br)[C@]1(O)CO1	17.9	61.5
NC(Br)/C(O)=C\O	11.7	73.8
N/C(Br)=C(/O)CO	11.7	74.9
N[C@]1(CO)O[C@H]1Br	23.2	78.5

From C/C=C\C(Cl)=C/C(C)=C=O
CC1=CC(Cl)=CC(C)C1=O	-31.4	17.0
C/C=C\C1(Cl)C=C(C)C1=O	-0.5	27.5
C=C/C=C(/Cl)CC(C)=C=O	2.2	39.3
C=C1C=C(Cl)C(CC)C1=O	-24.8	52.7

From C=NC1(CC)C(=S)N1CNC
C=NC1(CC)S/C1=N\CNC	-11.2	20.7
CC/C(=N/C)C(=S)/N=C/NC	-36.0	28.4
C=NC1(CC)S/C1=N/CNC	-7.6	29.9
C=N/C(=N\CNC)C(=S)CC	-15.2	69.3